Computed reactions, easiest found (electronic energies, gas phase; reactants and products apart; closed-shell steps only)

CC(C)(N)C1CC1=O
→ CC1(C)N[C@@]2(O)C[C@@H]12: barrier 2.13 ± 0.03 eV; reaction energy 0.17 ± 0.02 eV
→ CC(C)=N.OC1=CC1: barrier 2.17 ± 0.02 eV; reaction energy 1.78 ± 0.02 eV
→ CC(C)=C1CC1=O.N: barrier 2.59 ± 0.02 eV; reaction energy 0.94 ± 0.02 eV  (loss of ammonia)
→ C=C(C=O)C(C)(C)N: barrier 3.21 ± 0.02 eV; reaction energy -0.89 ± 0.02 eV
→ C.CC(=N)C1CC1=O: barrier 3.75 ± 0.09 eV; reaction energy 0.59 ± 0.02 eV  (loss of methane)

CCOC(C)([SiH3])N=O
→ CCO/C(C)=N/O[SiH3]: barrier 1.13 ± 0.03 eV; reaction energy -2.07 ± 0.02 eV  ([1,3] shift of a group)
→ C/C([SiH3])=N\O.CC=O: barrier 1.92 ± 0.03 eV; reaction energy -0.56 ± 0.02 eV  (loss of acetaldehyde)
→ C=C([SiH3])OCC.N=O: barrier 1.99 ± 0.03 eV; reaction energy 1.07 ± 0.02 eV
→ CCOC1(C)[SiH2]N1O: barrier 2.02 ± 0.03 eV; reaction energy 0.06 ± 0.02 eV
→ CC(=O)[SiH3].CCN=O: barrier 2.61 ± 0.02 eV; reaction energy 0.33 ± 0.02 eV
→ C=C.CC(O)([SiH3])N=O: barrier 2.82 ± 0.02 eV; reaction energy 0.58 ± 0.02 eV  (loss of ethylene)

O=C1OCC2ON2S1
→ O=C1OCC(N=S)O1: barrier 1.01 ± 0.09 eV; reaction energy -1.45 ± 0.09 eV
→ O=C1COC(=O)SN1: barrier 1.02 ± 0.09 eV; reaction energy -2.67 ± 0.02 eV
→ O=CN1COC(=O)S1: barrier 1.18 ± 0.09 eV; reaction energy -2.52 ± 0.02 eV

CCn1ocnoo1.N=C1N=CCP1
→ CCn1oonc(NC2=NCCP2)o1: barrier 3.47 ± 0.04 eV; reaction energy -0.93 ± 0.04 eV  (addition)

CON/C=C(\C)F
→ C=O.CC(F)C=N: barrier 1.18 ± 0.02 eV; reaction energy -1.13 ± 0.02 eV  (loss of formaldehyde)
→ CC(F)=C=N.CO: barrier 3.06 ± 0.02 eV; reaction energy -0.22 ± 0.02 eV  (loss of methanol)

CONC(C)(O)C=N
→ CC(=O)C=N.CON: barrier 1.80 ± 0.02 eV; reaction energy 0.65 ± 0.02 eV
→ CON[C@@]1(C)O[C@H]1N: barrier 1.97 ± 0.02 eV; reaction energy 0.55 ± 0.02 eV
→ CO/N=C(\C)C=N.O: barrier 2.44 ± 0.02 eV; reaction energy 0.02 ± 0.02 eV  (loss of water)
→ CO/N=C(/C)C=N.O: barrier 2.47 ± 0.02 eV; reaction energy 0.15 ± 0.02 eV  (loss of water)
→ CC(=N)O.COC=N: barrier 2.55 ± 0.03 eV; reaction energy -1.54 ± 0.02 eV
→ C=C(C=N)NOC.O: barrier 3.04 ± 0.02 eV; reaction energy 0.64 ± 0.02 eV  (loss of water)

C#CCN1CCCO1
→ C1=NOCC1.C=C=C: barrier 1.87 ± 0.02 eV; reaction energy 0.17 ± 0.02 eV
→ C#C/C=N/CCCO: barrier 2.40 ± 0.02 eV; reaction energy -1.19 ± 0.02 eV

CC1N=C(ON=O)C(=O)O1
→ C=C/N=C(/ON=O)C(=O)O: barrier 2.36 ± 0.03 eV; reaction energy 0.81 ± 0.03 eV
→ Cc1[nH+]c(ON=O)c([O-])o1: barrier 2.73 ± 0.03 eV; reaction energy 0.98 ± 0.03 eV  ([1,2] hydrogen shift)
→ C[n+]1coc([O-])c1ON=O: barrier 3.31 ± 0.03 eV; reaction energy 1.31 ± 0.03 eV  ([1,2] shift of a group)